Loss of water, calculated barrier and reaction energy (gas phase, no zero-point energy; products apart; closed-shell steps only; machine-learned potential, ±0.03 eV)

(barrier, reaction energy; eV)
CCC(O)(C=O)CON | C/C=C(/C=O)CON.O | 3.25 | 0.57
CCCCC/C=N\CO | C=N/C=C/CCCC.O | 2.47 | 0.49
CC(C)C[C@H](C)C[C@H](O)P | CC(C)CC(C)CC=P.O | 2.24 | 0.36
C[C@](O)(CO)[C@@H](N)F | C/C(=C\O)C(N)F.O | 3.27 | 0.67
O/C=C(\O)[SiH2]C(O)CO | O.OC=C=[SiH]C(O)CO | 3.51 | 1.84
CN(O)COCCl | C/N=C/OCCl.O | 2.94 | -1.35